Calculated relative energies of isomers, kJ/mol (gas phase, no zero-point energy; best shapes found; ±3 kJ/mol)

C=CC(/C=C/CC)N=C  0
C=N/C(=C/C)CC1CC1  9
C=CC(CC1CC1)N=C  26
C1CC1C[C@@H]1[C@H]2CCN21  92
C=C[C-](CC1CC1)[NH+]=C  109